[R]C[N+](=O)[O-] ([1,2] shift of a group): computed barriers for 32 substituents R (electronic energies, gas phase; closed-shell steps only; lowest routes found; machine-learned potential)

R = hydroxymethyl: O=[N+]([O-])CCO → O=NOCCO

barrier, kcal/mol
CN(C)C[N+](=O)[O-] → CN(C)CON=O: 32.9 ± 0.5
NC[N+](=O)[O-] → NCON=O: 45.3 ± 0.4
COC[N+](=O)[O-] → COCON=O: 50.3 ± 0.4
O=[N+]([O-])CO → O=NOCO: 56.2 ± 0.4
O=[N+]([O-])CS → O=NOCS: 59.4 ± 0.3
O=[N+]([O-])COC(F)(F)F → O=NOCOC(F)(F)F: 61.8 ± 0.6
O=[N+]([O-])CC1CC1 → O=NOCC1CC1: 62.4 ± 0.5
CC#CC[N+](=O)[O-] → CC#CCON=O: 62.6 ± 0.5
O=[N+]([O-])CF → O=NOCF: 63.7 ± 0.3
C#CC[N+](=O)[O-] → C#CCON=O: 64.0 ± 0.5
O=[N+]([O-])CCCO → O=NOCCCO: 64.2 ± 0.5
O=[N+]([O-])CC1CCC1 → O=NOCC1CCC1: 64.3 ± 0.6
O=[N+]([O-])CC1CO1 → O=NOCC1CO1: 64.7 ± 0.5
NCC[N+](=O)[O-] → NCCON=O: 64.8 ± 0.4
CCC[N+](=O)[O-] → CCCON=O: 64.8 ± 0.5
CC(C)C[N+](=O)[O-] → CC(C)CON=O: 64.9 ± 0.5
CC(C)(C)C[N+](=O)[O-] → CC(C)(C)CON=O: 65.0 ± 0.6
O=[N+]([O-])CCO → O=NOCCO: 65.0 ± 0.5
CC[N+](=O)[O-] → CCON=O: 65.5 ± 0.4
O=[N+]([O-])CCCl → O=NOCCCl: 65.7 ± 0.4
O=[N+]([O-])CCl → O=NOCCl: 65.9 ± 0.4
N#CC[N+](=O)[O-] → N#CCON=O: 66.4 ± 0.5
O=[N+]([O-])CBr → O=NOCBr: 66.5 ± 0.4
O=[N+]([O-])C[SiH3] → O=NOC[SiH3]: 66.6 ± 0.4
N#CCC[N+](=O)[O-] → N#CCCON=O: 66.7 ± 0.5
O=[N+]([O-])CCF → O=NOCCF: 66.8 ± 0.5
C[Si](C)(C)C[N+](=O)[O-] → C[Si](C)(C)CON=O: 67.2 ± 0.6
COCC[N+](=O)[O-] → COCCON=O: 67.3 ± 0.5
O=[N+]([O-])CC(F)(F)F → O=NOCC(F)(F)F: 67.6 ± 0.6
O=[N+]([O-])CC(F)F → O=NOCC(F)F: 67.6 ± 0.5
C[N+](=O)[O-] → CON=O: 68.8 ± 0.3
O=[N+]([O-])CB(O)O → O=NOCB(O)O: 70.2 ± 0.5